Partners for C=C=CB(O)O: lowest calculated barriers found (gas phase, no zero-point energy; reactants and products apart; ±0.6 kcal/mol)

| partner | products | barrier (kcal/mol) | reaction energy (kcal/mol) |
|---|---|---|---|
| phosphaethene | CPCC#CB(O)O | 14 | -33 |
| isoprene | C=C1CC=C(C)CC1B(O)O | 22 | -50 |
| imidazole | C=C1[C@H](B(O)O)[C@H]2C=N[C@@H]1N2 | 23 | -12 |
| acetic acid | CC#CB(O)O.CC(=O)O | 32 | -4 |
| hydrogen cyanide | N=CCC#CB(O)O | 33 | -12 |
| silane | C=C=CB(O)O[SiH3].[H][H] | 43 | -17 |